O=C1C=CC(=O)C=C1 with 6 partners: lowest calculated barriers found (gas phase, no zero-point energy; relative to the pair in contact; products in contact; closed-shell steps only; machine-learned potential)

methoxide: CO.O=C1C=C=C([O-])C=C1, barrier 0.9 ± 0.4 kcal/mol, ΔE -2.3 ± 0.4 kcal/mol
dihydrogen phosphate: O=C1C=CC([O-])=CC1OP(=O)(O)O, barrier 14.0 ± 0.9 kcal/mol, ΔE 11.4 ± 0.9 kcal/mol
borohydride: [BH3-][OH+]c1ccc([O-])cc1, barrier 17.6 ± 0.6 kcal/mol, ΔE -25.8 ± 0.6 kcal/mol
azide ion: O=C1C=CC(=O)[C@@H]2N=N[N-][C@H]12, barrier 17.7 ± 0.8 kcal/mol, ΔE 4.6 ± 0.8 kcal/mol
chloride: O=C1C=[C-]C(O)(Cl)C=C1, barrier 63.9 ± 0.6 kcal/mol, ΔE 50.6 ± 0.6 kcal/mol
nitronium: C#CC(/C=C\C#[O+])O[N+](=O)[O-], barrier 90.0 ± 0.8 kcal/mol, ΔE 41.3 ± 0.8 kcal/mol